Easiest reactions found, calculated (electronic energies, gas phase; products apart; machine-learned potential)

Reactant: CSC1(O)COCCO1
Product: CSC(=O)COCCO
Barrier: 43 ± 1 kcal/mol
Reaction energy: -3 ± 1 kcal/mol

Reactant: CSC1(O)COCCO1
Product: CS.O=C1COCCO1
Barrier: 48 ± 1 kcal/mol
Reaction energy: 4 ± 1 kcal/mol

Reactant: CSC1(O)COCCO1
Product: [CH2-][OH+]CCOC(=O)SC
Barrier: 76 ± 1 kcal/mol
Reaction energy: 70 ± 1 kcal/mol

Reactant: CSC1(O)COCCO1
Product: C=COC(O)(CO)SC
Barrier: 84 ± 1 kcal/mol
Reaction energy: 9 ± 1 kcal/mol

Reactant: CSC1(O)COCCO1
Product: C=COCC(O)(O)SC
Barrier: 85 ± 1 kcal/mol
Reaction energy: 9 ± 1 kcal/mol

Reactant: O=[N+]([O-])CCCBr
Product: C=CCBr.O=NO
Barrier: 53 ± 1 kcal/mol
Reaction energy: 20 ± 1 kcal/mol

Reactant: O=[N+]([O-])CCCBr
Product: ON1CCC(Br)O1
Barrier: 66 ± 2 kcal/mol
Reaction energy: 7 ± 1 kcal/mol

Reactant: O=[N+]([O-])CCCBr
Product: O=NOCCCBr
Barrier: 66 ± 1 kcal/mol
Reaction energy: 3 ± 1 kcal/mol

Reactant: O=[N+]([O-])CCCBr
Product: [O-]/[N+](O)=C\CCBr
Barrier: 66 ± 1 kcal/mol
Reaction energy: 12 ± 1 kcal/mol

Reactant: O=[N+]([O-])CCCBr
Product: [O-][N+]1(Br)CCCO1
Barrier: 67 ± 1 kcal/mol
Reaction energy: 29 ± 1 kcal/mol